Dissociation, calculated (electronic energies, gas phase; products in contact; closed-shell steps only)

(reaction energy, barrier; kcal/mol)
- C=C(Br)C/C=C/C(N)Br → C=C(Br)C/C=C/C=[NH2+].[Br-]: 6.2 ± 0.6, 19.5 ± 0.6
- NC1=CC(=O)C=CC1([O-])F → NC1=CC(=O)C=CC1=O.[F-]: 12.1 ± 0.7, 18.0 ± 0.7
- FC(F)C(Cl)C[S-] → C=S.FC(F)[CH-]Cl: 60.6 ± 0.5, 63.1 ± 0.5
- [S-]CC(Cl)c1cccs1 → [Cl-].[S-]C/C=C1\C=CC=[S+]1: 27.6 ± 2.1, 34.1 ± 2.1
- COCc1ccc(C=O)[nH]1 → C=C1C=CC(C=O)=[NH+]1.C[O-]: 68.2 ± 2.1, 74.4 ± 2.1
- CC(N)(Br)CCS → CC(=[NH2+])CCS.[Br-]: 5.5 ± 0.6, 17.1 ± 0.6